Isomers by computed energy, kJ/mol (electronic energies, gas phase; best shapes found; ±2 kJ/mol)

| isomer | energy |
|---|---|
| C=C[C@@]1(N)CC[C@@H](C)O1 | 0 |
| C=CC(=N)OC(C)CC | 8 |
| C=CC(=N)CCC(C)O | 23 |

---

| isomer | energy |
|---|---|
| CCC(=N)C(C)[SiH3] | 0 |
| CC/C(N)=C\C[SiH3] | 15 |
| C/C=C(/N)C(C)[SiH3] | 22 |
| C/C=C(/[NH3+])[C-](C)[SiH3] | 250 |
| C/[C-]=C(/[NH3+])C(C)[SiH3] | 309 |

---

| isomer | energy |
|---|---|
| C[C@@H]1N=C(Cl)N(C=O)[C@@H]1C | 0 |
| CCC(C)/N=C(/Cl)N=C=O | 30 |
| CC/C(C)=N\C(Cl)=N\C=O | 71 |
| C=CC(C)N(C=O)C(=N)Cl | 81 |
| C=CC(C)/N=C(Cl)\N=C\O | 116 |

---

| isomer | energy |
|---|---|
| COC(=O)/C=C\NC=S | 0 |
| COC1=CCNC(=S)O1 | 84 |
| COC1=CCN=C(S)O1 | 117 |

---

| isomer | energy |
|---|---|
| CCC/C(N)=C\C=O | 0 |
| CCCC(=N)CC=O | 23 |
| CCCC(=N)/C=C/O | 40 |
| CC/C=C(N)/C=C/O | 52 |

---

| isomer | energy |
|---|---|
| CNCOC(N)=O | 0 |
| NC(=O)CNCO | 34 |
| NC1(O)CNCO1 | 71 |
| N=C(O)CNCO | 87 |
| C=NCC(N)(O)O | 96 |

---

| isomer | energy |
|---|---|
| C/C=C\C(C)(F)C=O | 0 |
| CC=C=C(C)C(O)F | 46 |
| CC1=C([C@@H](C)F)[C@@H]1O | 131 |

---

| isomer | energy |
|---|---|
| C=C(F)CC(=O)C(=C)CC | 0 |
| C=C(F)/C=C(\O)C(=C)CC | 12 |
| C=C(F)CCC(=C=O)CC | 26 |

---

| isomer | energy |
|---|---|
| CO[C@H](F)[C@@H](Cl)[SiH2]O | 0 |
| COC(Cl)(CF)[SiH2]O | 47 |
| CO[C@@H]([SiH2]O)[C@@H](F)Cl | 47 |

---

| isomer | energy |
|---|---|
| C=CN([SiH3])C[SiH2]N=C=C=N | 0 |
| C=CN(C[SiH3])/N=C(\[SiH3])C#N | 38 |
| C=CN1C[SiH2]N1C([SiH3])=C=N | 82 |
| C=CN1C[SiH2]N1C1([SiH3])C=N1 | 152 |